Calculated reactions (electronic energies, gas phase; relative to the pair in contact; products in contact; closed-shell steps only)

reactant: O=C(O)Cc1cc[cH:2][nH:1]1.[Br-:3]
product: O=C(O)C/C(=C/C=[CH:2]/[Br:3])[NH-:1]
bonds: broken N1–C2; formed C2–Br3
barrier: 3.71 ± 0.03 eV
reaction energy: +2.87 ± 0.03 eV

reactant: O=C(O)[CH2:2][c:1]1ccc[nH]1.[Br-:3]
product: [O-]C(O)=[CH2:2].c1c[nH][c:1]([Br:3])c1
bonds: broken C1–C2; formed C1–Br3
barrier: 3.79 ± 0.04 eV
reaction energy: +2.37 ± 0.04 eV

reactant: O=C(O)Cc1cc[cH:2][nH:1]1.[Br-:3]
product: O=C(O)C/C(=C/C=[CH:2]\[Br:3])[NH-:1]
bonds: broken N1–C2; formed C2–Br3
barrier: 4.60 ± 0.09 eV
reaction energy: +2.81 ± 0.03 eV

---

reactant: CC(=O)[O:2][c:1]1ccc[nH]1.[Cl-:3]
product: CC([O-])=[O:2].c1c[nH][c:1]([Cl:3])c1
bonds: broken C1–O2; formed C1–Cl3
barrier: 2.79 ± 0.03 eV
reaction energy: +0.57 ± 0.03 eV

reactant: CC(=O)O[c:1]1ccc[nH:2]1.[Cl-:3]
product: CC(=O)O/[C:1](=C/C=C\[NH-:2])[Cl:3]
bonds: broken C1–N2; formed C1–Cl3
barrier: 4.43 ± 0.04 eV
reaction energy: +2.77 ± 0.03 eV

reactant: CC(=O)Oc1cc[cH:2][nH:1]1.[Cl-:3]
product: CC(=O)O/C(=C/C=[CH:2]\[Cl:3])[NH-:1]
bonds: broken N1–C2; formed C2–Cl3
barrier: 4.44 ± 0.04 eV
reaction energy: +2.23 ± 0.03 eV